Substituent effects on [R]CC(N)=O (loss of isocyanic acid), calculated (electronic energies, gas phase; products apart; closed-shell steps only; lowest routes found)

R = benzyl: NC(=O)CCc1ccccc1 → CCc1ccccc1.N=C=O

R,barrier / kcal/mol,reaction energy / kcal/mol
isopropenyl,55.6 ± 0.5,16.0 ± 0.5
vinyl,58.2 ± 0.4,15.5 ± 0.5
trimethylsilyl,84.3 ± 0.6,16.8 ± 0.6
formyl,84.3 ± 0.4,15.5 ± 0.4
cyano,84.7 ± 0.5,13.3 ± 0.4
dimethylphosphino,85.1 ± 0.5,16.2 ± 0.5
trifluoromethyl,85.3 ± 0.6,11.6 ± 0.6
4-pyridyl,85.5 ± 0.7,15.1 ± 0.7
4-(trifluoromethyl)phenyl,85.6 ± 1.0,15.2 ± 1.0
H,85.6 ± 0.3,13.4 ± 0.3
isopropyl,85.8 ± 0.5,16.0 ± 0.5
ethyl,85.9 ± 0.4,16.0 ± 0.4
4-chlorophenyl,86.0 ± 0.8,15.7 ± 0.8
methyl,86.1 ± 0.4,15.7 ± 0.4
bromo,86.1 ± 0.4,15.2 ± 0.3
methylthio,86.2 ± 0.4,17.3 ± 0.4
phenyl,86.2 ± 0.7,16.2 ± 0.7
chloromethyl,86.3 ± 0.4,15.3 ± 0.4
mercapto,86.3 ± 0.4,16.4 ± 0.4
4-methylphenyl,86.3 ± 0.8,16.5 ± 0.8
propargyl,86.5 ± 0.5,15.7 ± 0.5
4-aminophenyl,86.5 ± 0.8,17.0 ± 0.8
cyclopropyl,86.5 ± 0.5,16.2 ± 0.5
2-thienyl,86.5 ± 0.7,15.9 ± 0.6
ethynyl,86.7 ± 0.5,15.1 ± 0.4
2-furyl,86.8 ± 0.7,15.3 ± 0.6
2-oxopropyl,86.8 ± 0.6,17.8 ± 0.6
carboxymethyl,86.8 ± 0.6,16.8 ± 0.6
fluoromethyl,86.8 ± 0.4,15.4 ± 0.4
propynyl,87.1 ± 0.5,15.8 ± 0.5
methoxycarbonyl,87.1 ± 0.6,15.9 ± 0.6
cyanomethyl,87.2 ± 0.5,15.5 ± 0.5
tert-butyl,87.2 ± 0.6,14.8 ± 0.6
benzyl,87.2 ± 0.8,16.9 ± 0.8
2-hydroxyethyl,87.2 ± 0.5,18.5 ± 0.5
difluoromethyl,87.8 ± 0.5,13.8 ± 0.5
oxiranyl,87.8 ± 0.5,16.8 ± 0.5
aminomethyl,87.8 ± 0.4,18.4 ± 0.4
chloro,88.4 ± 0.4,15.8 ± 0.4
amino,88.9 ± 0.3,19.2 ± 0.3
hydroxymethyl,89.0 ± 0.4,18.7 ± 0.4
acetamido,89.2 ± 0.6,19.1 ± 0.6
methoxymethyl,90.3 ± 0.5,17.2 ± 0.5
phenoxy,91.7 ± 0.8,17.7 ± 0.8
dimethylamino,94.9 ± 0.5,18.5 ± 0.5